Calculated reactions, lowest barriers found (gas phase, no zero-point energy; relative to separate molecules; products apart, ions in contact; closed-shell steps only; machine-learned potential)

reaction, barrier, reaction energy (kcal/mol)
C=NC1=NCC(=C)C1S -> C=N[C@@]12NCC(=C)[C@@H]1S2 | 51.0 ± 0.6 | 4.9 ± 0.6
C=NC1=NCC(=C)C1S -> C=NC1=NC[C@@]2(C)S[C@@H]12 | 51.2 ± 0.6 | -5.9 ± 0.6
C=NC1=NCC(=C)C1S -> C=NC1=CC(=C)C=N1.S | 54.8 ± 0.6 | 13.9 ± 0.6
C=NC1=NCC(=C)C1S -> C=CC/N=C(\C=S)N=C | 56.4 ± 2.1 | 25.1 ± 0.6
C=NC1=NCC(=C)C1S -> C=NC1=N[C@@H]2C[C@@H]2[C@H]1S | 70.1 ± 2.1 | 6.0 ± 0.6
C=NC1=NCC(=C)C1S -> C=C1C[N-]/C(=N/C)C1=[SH+] | 73.5 ± 0.6 | 45.5 ± 0.6
C#CO/C(C)=C/CCC -> C=C=O.CC#CCCC | 42.2 ± 0.4 | -5.9 ± 0.4
C#CO/C(C)=C/CCC -> C=C=CCCC.C=C=O | 44.8 ± 0.4 | -2.0 ± 0.4
C#CO/C(C)=C/CCC -> C#CC(CCC)C(C)=O | 59.5 ± 0.4 | -28.8 ± 0.4
C#CO/C(C)=C/CCC -> C=[C-]/[O+]=C(C)\C=C/CC | 64.0 ± 0.4 | 35.0 ± 2.0
C/C=C(/F)CC(S)COC -> CC[C@@]1(F)C[C@@H](COC)S1 | 52.3 ± 2.1 | -6.6 ± 0.7
C/C=C(/F)CC(S)COC -> C/C=C(/F)C/C=C/OC.S | 73.4 ± 0.7 | 17.9 ± 0.7
C/C=C(/F)CC(S)COC -> CC#CCC(S)COC.F | 73.7 ± 0.7 | 23.2 ± 0.7
C/C=C(/F)CC(S)COC -> C/C=C(/F)CC=S.COC | 81.5 ± 0.7 | 26.1 ± 0.7
CN(C)C1CCC=C1C(=O)O -> CNC.O=C(O)C1=CCC=C1 | 44.5 ± 0.8 | 15.4 ± 0.8
CN(C)C1CCC=C1C(=O)O -> CN(C)C1C=CCC1.O=C=O | 70.9 ± 0.8 | -1.7 ± 0.8
CN(C)C1CCC=C1C(=O)O -> CN1C[C@@H]2CC[C@H]1C2=C(O)O | 82.6 ± 0.8 | 19.8 ± 0.8
CN(C)C1CCC=C1C(=O)O -> C=CC(C(=C)N(C)C)C(=O)O | 85.7 ± 0.8 | 17.6 ± 0.8
CC=C=C(O)S.CNC1CP1 -> CC=C=C(O)[S-].C[NH2+]C1CP1 | 25.2 ± 0.8 | 0.0 ± 0.8
CC=C=C(O)S.CNC1CP1 -> CN[C@@H]1C/C(=C(/O)S)[C@@H](C)P1 | 52.6 ± 2.2 | -58.0 ± 0.8
CC1=C(S)C(F)C=N1 -> CC1=NCC(F)=C1S | 29.7 ± 0.6 | -6.9 ± 0.6
CC1=C(S)C(F)C=N1 -> CC1=NC=C(F)C1S | 35.0 ± 0.6 | 0.0 ± 0.6
CC1=C(S)C(F)C=N1 -> CC1=NC(F)C=C1S | 41.9 ± 0.6 | -6.5 ± 0.6
CC1=C(S)C(F)C=N1 -> CC1=NC=CC1(F)S | 59.0 ± 2.1 | -0.5 ± 0.6
O=C=C(Cl)N1OC=C2CC21 -> C=C(C=O)/C=N\C(Cl)=C=O | 3.6 ± 0.7 | -83.0 ± 0.8
CC=C=C/C(C)=N\OCC -> C/C=C(/C=C(/C)N=O)CC | 66.2 ± 0.7 | -4.7 ± 0.7
CC=C=C/C(C)=N\OCC -> C=C.CC=C=CC(C)N=O | 66.5 ± 0.7 | 40.8 ± 0.7
CC(=N)[C@@H](ON)[C@@H](N)C#N -> CC(=N)C(=O)C(N)C#N.N | 57.9 ± 0.7 | -33.3 ± 0.7
CC(=N)[C@@H](ON)[C@@H](N)C#N -> C/C(N)=C(\ON)C(N)C#N | 66.1 ± 0.7 | 3.7 ± 0.7
CC(=N)[C@@H](ON)[C@@H](N)C#N -> CC(=N)[C@H]1ONC(=N)[C@@H]1N | 69.5 ± 0.7 | -4.1 ± 0.7
CC(=O)OC1CCC=C1C#N -> C[C@@]1(O)O[C@@H]2CC=C[C@@]21C#N | 58.0 ± 0.8 | 21.2 ± 0.8
CC(=O)OC1CCC=C1C#N -> CC(=O)O.N#CC1=CCC=C1 | 65.3 ± 0.8 | 11.6 ± 0.8
CC1C=C(N)CCN1N -> C/C=C/C(N)CCN=N | 55.6 ± 0.6 | 17.0 ± 0.6
CC1C=C(N)CCN1N -> C[C@@H]1C[C@@]2(N)CCN1N2 | 65.6 ± 0.7 | -5.1 ± 0.6
CC1C=C(N)CCN1N -> C[C@@H]1C[C@]2(N)CCN1N2 | 67.6 ± 0.7 | -3.6 ± 0.6
CC1C=C(N)CCN1N -> CC1C=C([NH3+])[CH-]CN1N | 79.8 ± 0.6 | 66.2 ± 0.6
CC(=S)C1=CN1.PC1=CC=C=N1 -> CC(=S)C1=C[NH+]1C1[C-]=NC(P)=C1 | 10.6 ± 2.2 | -19.8 ± 2.2